Calculated reactions and barriers (gas phase, electronic energies; products apart; from a machine-learned potential, ±0.7 kcal/mol)

CB(/C(C)=C/[SiH3])[CH:2]([NH:1]C)[F:3]>>CB(/C(C)=C/[SiH3])/[CH:2]=[N:1]\C.[FH:3]
broken N1-H4, C2-F3; formed F3-H4
ΔE = 14.0 kcal/mol; activation energy 35.1 kcal/mol

C/C(=C\[SiH3])[B:3](C)[CH:2](F)[NH:1]C>>C/C(=C\[SiH3])[BH-:3](C)/[N+:1](C)=[CH:2]/F
broken N1-H4, C2-B3; formed N1-B3, B3-H4
ΔE = 0.7 kcal/mol; activation energy 53.5 kcal/mol